Calculated start, saddle point and product (electronic energies, gas phase; from a machine-learned potential, ±0.6 kcal/mol)

CC1=C(C)[C@@H]2[C@H]1N2C=O → CC1=C[C@@H]2N=CO[C@]12C ([3,3] sigmatropic shift)

18
reactant, positions in Å
C -1.12 1.69 0.72
C 0.01 0.78 0.45
C 0.58 0.24 -0.65
C 0.31 0.32 -2.11
C 1.44 -0.72 0.16
C 0.83 -0.12 1.39
N 0.61 -1.52 1.08
C -0.63 -2.02 0.72
O -1.67 -1.68 1.24
H -0.80 2.56 1.30
H -1.56 2.05 -0.21
H -1.89 1.17 1.29
H 1.22 0.58 -2.66
H -0.45 1.06 -2.33
H -0.03 -0.65 -2.49
H 2.47 -1.01 0.01
H 1.32 0.14 2.31
H -0.57 -2.80 -0.04

18
transition state, 15 kcal/mol above the reactant
C -1.20 1.51 0.82
C -0.08 0.60 0.48
C 0.59 0.28 -0.68
C 0.31 0.50 -2.13
C 1.56 -0.50 0.02
C 0.88 -0.27 1.32
N 0.62 -1.69 1.29
C -0.58 -2.03 0.77
O -1.53 -1.26 0.64
H -0.80 2.43 1.25
H -1.77 1.77 -0.07
H -1.85 1.04 1.54
H 1.20 0.82 -2.66
H -0.46 1.26 -2.26
H -0.05 -0.42 -2.58
H 2.48 -1.00 -0.21
H 1.37 0.11 2.21
H -0.63 -3.07 0.43

18
product, -33 kcal/mol relative to the reactant
C -1.23 1.24 0.82
C -0.39 0.07 0.39
C 0.59 0.22 -0.75
C 0.38 0.65 -2.16
C 1.64 -0.18 -0.02
C 0.83 -0.43 1.23
N 0.56 -1.85 1.49
C -0.54 -2.10 0.91
O -1.21 -1.11 0.27
H -0.60 2.11 0.97
H -1.98 1.47 0.07
H -1.74 1.01 1.76
H 1.32 0.64 -2.71
H -0.04 1.65 -2.20
H -0.32 -0.02 -2.66
H 2.69 -0.33 -0.24
H 1.11 0.10 2.14
H -1.01 -3.06 0.87

Changing bonds at start, saddle and product (Å; atoms numbered as listed): C5–N7 1.47, 1.97, 2.50; C2–O9 3.09, 2.38, 1.45


C=CC(C)(CS)ON → C/C=C(/C)ON.C=S

19
reactant, positions in Å
C -1.71 0.46 1.62
C -0.89 0.98 0.71
C 0.20 0.23 -0.01
C 1.52 0.99 0.12
C -0.16 0.11 -1.50
S -1.51 -1.03 -1.87
O 0.29 -1.04 0.62
N 1.18 -1.88 -0.12
H -1.63 -0.57 1.93
H -2.47 1.07 2.09
H -0.99 2.02 0.42
H 2.31 0.41 -0.35
H 1.75 1.14 1.17
H 1.46 1.96 -0.37
H 0.70 -0.27 -2.05
H -0.40 1.10 -1.88
H -2.36 -0.56 -0.95
H 1.74 -2.31 0.60
H 0.57 -2.61 -0.48

19
transition state, 39 kcal/mol above the reactant
C -1.97 0.20 1.09
C -0.80 0.95 0.75
C 0.33 0.29 0.25
C 1.63 1.04 0.07
C -0.32 0.09 -1.51
S -1.61 -1.01 -1.67
O 0.45 -1.00 0.75
N 1.27 -1.82 -0.11
H -1.79 -0.65 1.74
H -2.82 0.79 1.39
H -0.86 2.01 0.55
H 2.32 0.46 -0.54
H 2.09 1.21 1.04
H 1.45 2.00 -0.41
H 0.65 -0.31 -1.81
H -0.48 1.11 -1.86
H -2.22 -0.33 0.06
H 1.72 -2.43 0.55
H 0.58 -2.37 -0.61

19
product, 21 kcal/mol relative to the reactant
C -2.06 0.45 0.89
C -0.72 1.08 0.66
C 0.45 0.42 0.66
C 1.78 1.04 0.45
C -0.57 -0.46 -2.27
S -1.44 -1.79 -1.99
O 0.43 -0.93 0.98
N 1.31 -1.68 0.12
H -1.97 -0.63 0.96
H -2.51 0.82 1.81
H -0.67 2.15 0.52
H 2.27 0.64 -0.44
H 2.43 0.83 1.30
H 1.68 2.12 0.34
H 0.49 -0.41 -2.04
H -1.02 0.43 -2.70
H -2.74 0.69 0.07
H 1.80 -2.28 0.78
H 0.67 -2.28 -0.39

Bond lengths, start to saddle to product (Å; atoms in order): C3–C5 1.54, 1.89, 3.22; S6–H17 1.34, 1.95, 3.48; C1–H17 2.85, 1.18, 1.09